Easiest reactions found, calculated (electronic energies, gas phase; products apart; closed-shell steps only; ±0.5 kcal/mol)

{"reactant": "C=COC(C)(Br)/C=C/O", "reactions_kcal_mol": [{"product": "C/C(Br)=C/C(O)CC=O", "reaction_energy": -13.4, "barrier": 34.7, "type": "[3,3] sigmatropic shift"}, {"product": "CC(Br)=C=CO.CC=O", "reaction_energy": 21.3, "barrier": 58.2, "type": "loss of acetaldehyde"}, {"product": "C=COC(C)(Br)CC=O", "reaction_energy": -7.7, "barrier": 60.0, "type": "[1,3] hydrogen shift"}]}

---

{"reactant": "C=CCSC(Br)ONC", "reactions_kcal_mol": [{"product": "C=CCSC(O)Br.C=N", "reaction_energy": -17.7, "barrier": 58.0}]}

---

{"reactant": "CC(C)C(=O)C=C=CCO", "reactions_kcal_mol": [{"product": "CC(C)/C(O)=C/C1=CCO1", "reaction_energy": 2.1, "barrier": 37.0}, {"product": "CC(C)/C(O)=C/C#CCO", "reaction_energy": 5.3, "barrier": 43.2, "type": "[1,5] hydrogen shift"}, {"product": "C#CCC(=O)C(C)C.C=O", "reaction_energy": 23.4, "barrier": 47.4, "type": "loss of formaldehyde"}, {"product": "CC(C)C(=O)CC1=CCO1", "reaction_energy": 1.5, "barrier": 74.2}, {"product": "C=C=CC(=O)C(C)C.C=O", "reaction_energy": 20.7, "barrier": 87.6, "type": "loss of formaldehyde"}]}